Loss of formaldehyde, calculated reaction energy and barrier (gas phase, no zero-point energy; products apart; closed-shell steps only; machine-learned potential)

(reaction energy, barrier; kcal/mol)
- CSCN(C)/C=C/CCO → C/C=C/N(C)CSC.C=O: 18.4 ± 0.7, 92.8 ± 0.7
- OCC1=C(F)COC1 → C=O.FC1=CCOC1: 20.4 ± 0.6, 90.5 ± 0.6
- COCN(C)/C=C/CCO → C/N=C/C(C)CCO.C=O: 6.9 ± 0.7, 82.6 ± 0.7
- C=C1CNC(=C)N1OC → C=C1CNC(C)=N1.C=O: -35.8 ± 0.7, 26.3 ± 0.7
- CN(/C=C/c1ccc(Cl)cc1)CCO → C=O.CN(C)/C=C/c1ccc(Cl)cc1: 20.5 ± 1.0, 100.1 ± 1.0
- C=CN(C)CO → C=CNC.C=O: 19.4 ± 0.4, 45.8 ± 0.4
- C=N/C(=C/OCO)CC → C=N/C(=C/O)CC.C=O: 12.5 ± 0.6, 47.4 ± 0.6
- CN(/C=C/CO)C[SiH3] → C=CN(C)C[SiH3].C=O: 20.1 ± 0.6, 64.2 ± 0.6
- NC(C=O)CCCl → C=O.N/C=C/CCl: 27.0 ± 0.5, 76.4 ± 0.5
- C/C(=C/SCO)C[SiH2]F → C/C(=C/S)C[SiH2]F.C=O: 19.6 ± 0.6, 53.6 ± 0.6
- COC(=O)/C=C/N(C)CCC#N → C=O.CN(/C=C/[C]O)CCC#N: 85.4 ± 0.8, 104.0 ± 0.8
- CC(F)[SiH2]C1=C(CO)C1=O → C=O.CC(F)[SiH2]C1=C=C1O: 54.7 ± 0.7, 54.8 ± 0.7
- CC1=C[C@H](C)[C@@H](C)N1CO → C=O.CC1=C[C@H](C)[C@@H](C)N1: 19.5 ± 0.7, 44.3 ± 0.7
- CN(/C=C/c1ccc(F)cc1)CCO → C=O.CN(C)/C=C/c1ccc(F)cc1: 20.6 ± 1.0, 99.9 ± 1.0
- CCC1CP1OC → C=O.CCC1CP1: 27.4 ± 0.5, 80.9 ± 0.5
- O=C1N2OCSC12F → C=O.O=C=NC(F)=S: -56.2 ± 0.6, 12.6 ± 0.6
- C#C[C@](CC)(CO)[C@@H](C)S → C#C[C@@H](CC)[C@@H](C)S.C=O: 20.4 ± 0.7, 95.6 ± 0.7
- C=C=CC(Br)C(=O)NCO → C=C=CC(Br)C(N)=O.C=O: 19.6 ± 0.7, 62.5 ± 0.7
- CC(C[SiH3])NCCCO → C=O.CCNC(C)C[SiH3]: 17.4 ± 0.6, 94.0 ± 0.7
- COC/C=C/N(C)CC#N → C=CCN(C)CC#N.C=O: 12.9 ± 0.7, 50.3 ± 0.7
- COC(=O)C#CS → C=O.O=C=C=CS: 27.3 ± 0.5, 56.9 ± 0.5
- COCN(C)/C=C/C(=O)OC → C=O.COC(=O)/C=C/N(C)C: 14.8 ± 0.8, 76.7 ± 0.8
- COC1C=COCO1 → C1=COCOC1.C=O: 19.3 ± 0.3, 56.0 ± 0.4
- CON1CC1(N)OC → C=O.COC1(N)CN1: -19.5 ± 0.6, 54.9 ± 2.1
- COCN(C)/C=C/C(=O)OC → C/N=C\C(C)C(=O)OC.C=O: 16.7 ± 0.8, 88.9 ± 0.8